Easiest reactions found, calculated (gas phase, no zero-point energy; reactants and products apart; ±3 kJ/mol)

C/C=C(/N)F.CC1=NOC1O

| product | barrier (kJ/mol) | reaction energy (kJ/mol) |
|---|---|---|
| CC1=NOC1O.CCC(=N)F | 98 | -44 |
| C/C=C(\F)N[C@]1(C)NO[C@H]1O | 201 | -47 |